Computed reactions and barriers (gas phase, electronic energies; reactants and products apart; closed-shell steps only; ±3 kJ/mol)

C=C(C[C@H](F)CC)C[C@H:1]([CH3:2])[Cl:3]>>C=C(CC(F)CC)C[CH:1]=[CH2:2].[ClH:3]
broken C1–Cl3, C2–H4; formed Cl3–H4
barrier 235 kJ/mol, ΔE 88 kJ/mol


C[C@@H](N)[C@@H](N)[C@H:1]1CC[C@:2]1(F)[Cl:3]>>C[C@@H](N)[C@@H](N)[C:1]1=[C:2](F)CC1.[ClH:3]
broken C1–H4, C2–Cl3; formed Cl3–H4
barrier 241 kJ/mol, ΔE 96 kJ/mol

N[C@@H]([C@H]1CC[C@]1(F)Cl)[C@@H:2]([CH3:1])[NH2:3]>>N[C@@H]([C@H]1CC[C@]1(F)Cl)[CH:2]=[CH2:1].[NH3:3]
broken C1–H4, C2–N3; formed N3–H4
barrier 305 kJ/mol, ΔE 76 kJ/mol

C[C@H:1](N)[C@@H:2]([C@@H]1CC[C@@]1(F)Cl)[NH2:3]>>C[CH2:1]N.F[C@@]1(Cl)CC[C@H]1[CH:2]=[NH:3]
broken C1–C2, N3–H4; formed C1–H4
barrier 448 kJ/mol, ΔE 94 kJ/mol

C[C@@H](N)[C@@H:1]([NH2:2])[C@H:3]1CC[C@]1(F)Cl>>CC(N)[CH:1]=[NH:2].FC1(Cl)CC[CH2:3]1
broken C1–C3, N2–H4; formed C3–H4
barrier 450 kJ/mol, ΔE 86 kJ/mol


C/[CH:1]=[CH:2]\S.NC(O)SN[OH:3]>>C[C@H:1]([CH2:2]S)[O:3]NS[C@@H](N)O
broken O3–H4; formed C1–O3, C2–H4
barrier 224 kJ/mol, ΔE -70 kJ/mol

C/[CH:1]=[CH:2]\S.N[CH:3](O)SNO>>C[C@H:1]([CH2:2]S)[C@:3](N)(O)SNO
broken C3–H4; formed C1–C3, C2–H4
barrier 350 kJ/mol, ΔE -94 kJ/mol